Calculated reactions, lowest barriers found (gas phase, no zero-point energy; relative to separate molecules; products apart, ions in contact; closed-shell steps only; machine-learned potential)

**CCc1cc(C)[nH]c1C**

| product | reaction energy (kJ/mol) | barrier (kJ/mol) | kind |
|---|---|---|---|
| CCC1=CC(C)=NC1C | 46 ± 3 | 197 ± 3 | [1,5] hydrogen shift |
| C=C1NC(C)C=C1CC | 76 ± 3 | 371 ± 3 | [1,5] hydrogen shift |

**COCC(O)=S**

| product | reaction energy (kJ/mol) | barrier (kJ/mol) | kind |
|---|---|---|---|
| COCC(=O)S | -14 ± 2 | 122 ± 2 | [1,3] hydrogen shift |
| C=C(O)S.C=O | 94 ± 2 | 227 ± 2 | loss of formaldehyde |
| CO/C=C(\O)S | 49 ± 2 | 249 ± 2 | [1,3] hydrogen shift |
| O=C=S.[CH2-][OH+]C | 313 ± 2 | 289 ± 2 |  |
| C=C(O)SOC | 79 ± 2 | 302 ± 2 | [1,3] shift of a group |
| CSC1(O)CO1 | 55 ± 2 | 318 ± 2 |  |

**CCCCPC(C)C**

| product | reaction energy (kJ/mol) | barrier (kJ/mol) | kind |
|---|---|---|---|
| C.C/C=P/CCCC | 80 ± 2 | 374 ± 9 | loss of methane |
| C=PC(C)C.CCC | 96 ± 2 | 375 ± 9 |  |
| C.C/C=P\CCCC | 83 ± 2 | 378 ± 9 | loss of methane |

**NC(=C=S)C(O)(Br)CS**

| product | reaction energy (kJ/mol) | barrier (kJ/mol) | kind |
|---|---|---|---|
| NC1=C([S-])[SH+]CC1(O)Br | 27 ± 3 | 33 ± 3 | ring closure (ring of 5) |
| Br.NC(=C=S)C(=O)CS | 39 ± 3 | 94 ± 3 | loss of hydrogen bromide |
| N[C@@H]1C(=S)SC[C@@]1(O)Br | -140 ± 3 | 150 ± 3 |  |
| Br.N=C(C=S)C(=O)CS | 26 ± 3 | 170 ± 9 | loss of hydrogen bromide |
| N[C@@H]1[C]SSC[C@]1(O)Br | 66 ± 3 | 192 ± 3 |  |
| NC(=C=[SH+])C(=O)CS.[Br-] | 169 ± 3 | 199 ± 3 | loss of bromide |

**C=CSCCC.O=C1[C@@H]2C(=S)[C@H]12**

| product | reaction energy (kJ/mol) | barrier (kJ/mol) | kind |
|---|---|---|---|
| C=C(CC(=S)C=C=O)SCCC | -236 ± 4 | 113 ± 4 |  |
| CCCSCCOC1=C2C(=S)C12 | 81 ± 4 | 252 ± 4 | addition |
| C=CS[C@@H](CC)C(=S)[C@H]1CC1=O | -131 ± 4 | 261 ± 4 |  |

**C[Si]1=[NH+][CH-]CN1**

| product | reaction energy (kJ/mol) | barrier (kJ/mol) | kind |
|---|---|---|---|
| C[SiH]1NC=CN1 | -165 ± 2 | 87 ± 2 | hydrogen shift |
| C=CN[Si](C)=N | -69 ± 2 | 154 ± 9 | ring opening |
| C[SiH]1N=CCN1 | -152 ± 2 | 158 ± 2 | [1,2] hydrogen shift |

**CCC1CCPC(=N)O1**

| product | reaction energy (kJ/mol) | barrier (kJ/mol) | kind |
|---|---|---|---|
| C/C=C/CCPC(N)=O | -22 ± 3 | 202 ± 3 |  |
| CCC(O)CCPC#N | -6 ± 3 | 231 ± 3 |  |
| CC/C=C/CPC(N)=O | -25 ± 3 | 245 ± 3 |  |
| CCC(O)CCP=C=N | 79 ± 3 | 245 ± 3 |  |
| CC/C=C/CPC(=N)O | 33 ± 3 | 284 ± 3 |  |
| CCC1CCP=C(N)O1 | -11 ± 3 | 285 ± 3 |  |

**C=NOOC(C)(C)CCF**

| product | reaction energy (kJ/mol) | barrier (kJ/mol) | kind |
|---|---|---|---|
| C=CC(C)(C)OON=C.F | 58 ± 3 | 262 ± 3 | loss of hydrogen fluoride |